Lowest calculated barriers found (gas phase, electronic energies; products apart; ±0.8 kcal/mol)

From N#C/N=C(/C#N)CO
- N#CC1=NC(=N)OC1: ΔE = -16.2 kcal/mol   barrier 54.2 kcal/mol
- N#C/C(=C\O)N=C=N: ΔE = -5.8 kcal/mol   barrier 54.9 kcal/mol  ([1,5] hydrogen shift)
- N#CC1(N=C=N)CO1: ΔE = 14.9 kcal/mol   barrier 60.0 kcal/mol
- C=O.N#CN=C=C=N: ΔE = 65.0 kcal/mol   barrier 62.0 kcal/mol  (loss of formaldehyde)
- N#C/N=C1\COC1=N: ΔE = 10.8 kcal/mol   barrier 79.9 kcal/mol
- C=O.N#C/C=N/C#N: ΔE = 22.3 kcal/mol   barrier 84.0 kcal/mol  (loss of formaldehyde)

From C=NCC(CC)(CS)OC=O
- CCC1(OC=O)CNCSC1: ΔE = -13.8 kcal/mol   barrier 37.1 kcal/mol
- C=NC/C(=C\S)CC.O=CO: ΔE = 15.7 kcal/mol   barrier 48.5 kcal/mol  (loss of formic acid)
- C=NCC(O)(CC)CSC=O: ΔE = 3.9 kcal/mol   barrier 53.9 kcal/mol
- C=NC/C(=C/C)CS.O=CO: ΔE = 16.6 kcal/mol   barrier 56.7 kcal/mol  (loss of formic acid)
- C/C=C(/CS)OC=O.C=NC: ΔE = 26.1 kcal/mol   barrier 62.8 kcal/mol
- C=NC.CC/C(=C\S)OC=O: ΔE = 27.0 kcal/mol   barrier 65.5 kcal/mol
- C=NCC(O)(CC)CS.[C-]#[O+]: ΔE = 9.0 kcal/mol   barrier 67.9 kcal/mol  (loss of carbon monoxide)
- C=NCC(CC)OC=O.C=S: ΔE = 27.6 kcal/mol   barrier 84.4 kcal/mol